Isomers by computed energy, kJ/mol (gas phase, electronic energies; best shapes found)

| isomer | energy |
|---|---|
| FC(F)(F)c1ccc(-c2cn[nH]n2)cc1 | 0 |
| FC(F)(F)c1ccc(-c2cnn[nH]2)cc1 | 23 ± 4 |
| FC(F)(F)c1ccc(C2C=NN=N2)cc1 | 138 ± 4 |

| isomer | energy |
|---|---|
| C=C(N)/C(C)=N/O | 0 |
| C/C(N)=C(\C)N=O | 32 ± 2 |
| CC1=NOC1(C)N | 32 ± 2 |

| isomer | energy |
|---|---|
| C/C(=C\C=O)N=C=O | 0 |
| C=C(CC=O)N=C=O | 21 ± 2 |
| C=C(/C=C/O)N=C=O | 37 ± 2 |
| O=C=NC1=CC(O)C1 | 86 ± 2 |
| O=C1N=C2C[C@H]2[C@@H]1O | 235 ± 2 |

| isomer | energy |
|---|---|
| [N-]=[N+]=NC(=O)CC(N)=O | 0 |
| [N-]=[N+]=NC(=O)CC(=N)O | 54 ± 3 |
| NC(=O)Cc1nnno1 | 58 ± 3 |

| isomer | energy |
|---|---|
| SC1=C(Cl)COCC1 | 0 |
| C=C(Cl)C(=S)OCC | 23 ± 2 |
| CCO/C=C(\Cl)C=S | 62 ± 2 |
| CCOCC(Cl)=C=S | 114 ± 2 |
| C/C=[O+]/C/C(Cl)=C/[S-] | 265 ± 9 |

| isomer | energy |
|---|---|
| Sc1cn[nH]n1 | 0 |
| Sc1cnn[nH]1 | 15 ± 2 |
| S=C1CN=NN1 | 52 ± 2 |
| SC1C=NN=N1 | 121 ± 2 |

| isomer | energy |
|---|---|
| CNC(C)C(N)=S | 0 |
| CNC(C)C(=N)S | 50 ± 2 |
| CN/C(C)=C(/N)S | 64 ± 2 |
| C[C@H]1N(C)[C@]1(N)S | 117 ± 2 |

| isomer | energy |
|---|---|
| O=C(Br)c1[nH+]nsc1[O-] | 0 |
| O=C(Br)c1n[nH]sc1=O | 3 ± 3 |
| O=C(Br)C1=NN2SC12O | 254 ± 3 |
| O=C(Br)OC1=C=NNS1 | 257 ± 3 |

| isomer | energy |
|---|---|
| C=C(C)OC#CSC | 0 |
| C=C1CC(SC)[C]O1 | 15 ± 2 |
| CC(=O)CC1=[C-][S+]1C | 22 ± 2 |
| C=[S+]/[C-]=C/OC(=C)C | 114 ± 2 |

| isomer | energy |
|---|---|
| BrC1CCOCO1 | 0 |
| BrCC1COCO1 | 21 ± 2 |
| O=CCCOCBr | 31 ± 2 |
| C=CC(Br)OCO | 53 ± 2 |
| OCOC/C=C/Br | 72 ± 2 |